Calculated reaction energies (gas phase, no zero-point energy; products apart; closed-shell steps only; machine-learned potential)

CN(C)CC(=O)C(O)C1CC1

| product | reaction energy (kcal/mol) | kind |
|---|---|---|
| C=C(O)C(O)C1CC1.C=NC | 27 ± 1 |  |
| CN(C)CC(=O)CC/C=C\O | -9 ± 1 |  |
| C=C(C)C(O)C(=O)CN(C)C | -7 ± 1 |  |
| CN(C)CC(=O)C[C@@H]1C[C@H]1O | 5 ± 1 |  |

---

CS(=O)CC(=O)C(O)C=O

| product | reaction energy (kcal/mol) | kind |
|---|---|---|
| C[S+](O)CC(=O)/C(O)=C\[O-] | 22 ± 1 | [1,5] hydrogen shift |
| C[S+](O)/C=C(\[O-])C(O)C=O | 12 ± 1 | [1,3] hydrogen shift |
| [CH2-][S+](O)CC(=O)C(O)C=O | 32 ± 1 | [1,3] hydrogen shift |
| CSCC(=O)C(O)C(=O)O | -35 ± 1 |  |
| CS(=O)/C=C(\O)C(O)C=O | 3 ± 1 | [1,3] hydrogen shift |

---

CC(=O)C(O)C(=O)Cc1cccs1

| product | reaction energy (kcal/mol) | kind |
|---|---|---|
| C/C([O-])=C(\O)C(=O)CC1C=CC=[S+]1 | 47 ± 2 | [1,4] hydrogen shift |
| CC(=O)C(O)/C(O)=C\c1cccs1 | 12 ± 1 | [1,3] hydrogen shift |
| CC(=O)[C@@H](O)[C@@H]1C=C2SC=C[C@H]2O1 | 33 ± 1 |  |
| CC=O.O=CC(=O)Cc1cccs1 | 28 ± 1 | loss of acetaldehyde |
| CC(=O)C=O.O=CCc1cccs1 | 27 ± 1 |  |
| C=C=CC(=S)CC(=O)C(O)C(C)=O | 46 ± 1 |  |

---

CC(=O)C(O)c1ccc(Cl)cc1

| product | reaction energy (kcal/mol) | kind |
|---|---|---|
| CC(=O)[C@@H]1O[C@@]12C=CC(Cl)=CC2 | 46 ± 1 |  |
| O=C1C[C@@H]2C=C(Cl)CC=C2[C@@H]1O | 20 ± 1 |  |
| CC=O.O=Cc1ccc(Cl)cc1 | 19 ± 1 | loss of acetaldehyde |
| CC(=O)/C(O)=C1/C=CC(Cl)=CC1 | 24 ± 1 | [1,3] hydrogen shift |

---

O=C(CB(O)O)C(O)Cl

| product | reaction energy (kcal/mol) | kind |
|---|---|---|
| Cl.O=CC(=O)CB(O)O | 15 ± 1 | loss of hydrogen chloride |
| OB(O)/C=C(\O)C(O)Cl | 4 ± 1 | [1,3] hydrogen shift |
| OB(O)C/C(O)=C(\O)Cl | 17 ± 1 | [1,3] hydrogen shift |
| O=CCB(O)O.O=CCl | 14 ± 1 |  |

---

O=C(CBr)C(O)CCl

| product | reaction energy (kcal/mol) | kind |
|---|---|---|
| O[C@@]1(CBr)O[C@H]1CCl | 17 ± 1 |  |
| O=C(CBr)C(Cl)CO | 2 ± 1 |  |
| CC(O)(Cl)C(=O)CBr | -5 ± 1 |  |
| Cl.O=CCC(=O)CBr | 10 ± 1 | loss of hydrogen chloride |
| O/C(=C/Br)C(O)CCl | 12 ± 1 | [1,3] hydrogen shift |
| O.O=C(/C=C\Cl)CBr | 17 ± 1 | loss of water |
| O/C(CCl)=C(/O)CBr | 7 ± 1 | [1,3] hydrogen shift |
| CCl.O=CC(=O)CBr | 22 ± 1 | loss of chloromethane |
| O=CCBr.O=CCCl | 24 ± 1 |  |